Lowest calculated barriers found (gas phase, no zero-point energy; relative to the pair in contact; products in contact; from a machine-learned potential, ±1.2 kJ/mol)

reaction, reaction energy, barrier (kJ/mol)
C=C[SiH2]Cl.C=[OH+] >> CO.[CH2+]/C=[SiH]\Cl  -28  18
C=C[SiH2]Cl.C=[OH+] >> C=[O+]C(C)[SiH2]Cl  -58  59
C#C[SiH2]Cl.[CH2-]C#N >> CC#N.[C-]#C[SiH2]Cl  -61  7
C=[NH2+].[SiH3]Cl >> C[NH2+][SiH2]Cl  -150  92
C=[NH2+].[SiH3]Cl >> C=[NH+][SiH2]Cl.[H][H]  2  198
C=[NH2+].[SiH3]Cl >> [NH2+]=CCl.[SiH4]  185  278
C=[NH2+].[SiH3]Cl >> [H][H].[NH2+]=C[SiH2]Cl  48  302
C=[NH2+].[SiH3]Cl >> Cl.[NH2+]=C[SiH3]  100  309